Isomers, calculated energies in eV (gas phase, electronic energies; best shapes found; ±0.03 eV)

C[C@@H]1C[C@H]([C@@H](F)Cl)C[C@@H]1S < CCC[C@@H](F)[C@H](Cl)CC=S < CCC[C@@H](CC=S)[C@@H](F)Cl
0.00, 0.70, 0.79